Substituent effects on [R]C1CC(=O)NC1=O, calculated (electronic energies, gas phase; closed-shell steps only; lowest routes found; from a machine-learned potential, ±0.03 eV)

R = cyanomethyl: N#CCC1CC(=O)NC1=O → N#CCC(C=C=O)C(N)=O

barrier, eV
NCC1CC(=O)NC1=O → NCC(C=C=O)C(N)=O: 3.63
O=C1CC(C2CC2)C(=O)N1 → NC(=O)C(C=C=O)C1CC1: 3.67
N#CCC1CC(=O)NC1=O → N#CCC(C=C=O)C(N)=O: 3.85
O=C1CC(CF)C(=O)N1 → NC(=O)C(C=C=O)CF: 3.54
CC1CC(=O)NC1=O → CC(C=C=O)C(N)=O: 3.69
O=C1CC(O)C(=O)N1 → NC(=O)C(O)C=C=O: 3.34
CC(C)C1CC(=O)NC1=O → CC(C)C(C=C=O)C(N)=O: 3.67
C#CCC1CC(=O)NC1=O → C#CCC(C=C=O)C(N)=O: 3.88
CSC1CC(=O)NC1=O → CSC(C=C=O)C(N)=O: 3.71
CC#CC1CC(=O)NC1=O → CC#CC(C=C=O)C(N)=O: 3.64
O=C1CC(Cl)C(=O)N1 → NC(=O)C(Cl)C=C=O: 3.61
CS(=O)(=O)C1CC(=O)NC1=O → CS(=O)(=O)C(C=C=O)C(N)=O: 3.79
CP(C)C1CC(=O)NC1=O → CP(C)C(C=C=O)C(N)=O: 3.64
C#CC1CC(=O)NC1=O → C#CC(C=C=O)C(N)=O: 3.64
O=C1CC(C(=O)O)C(=O)N1 → NC(=O)C(C=C=O)C(=O)O: 3.65
O=C1CC([SiH3])C(=O)N1 → NC(=O)C([SiH3])C=C=O: 3.70
O=C1CC(OC(F)(F)F)C(=O)N1 → NC(=O)C(C=C=O)OC(F)(F)F: 3.59
O=C1CC(C(F)(F)F)C(=O)N1 → NC(=O)C(C=C=O)C(F)(F)F: 3.65
C=CCC1CC(=O)NC1=O → C=CCC(C=C=O)C(N)=O: 3.64
O=C1CC(F)C(=O)N1 → NC(=O)C(F)C=C=O: 3.61
O=C1CC(B(O)O)C(=O)N1 → NC(=O)C(C=C=O)B(O)O: 3.35
C=CC1CC(=O)NC1=O → C=CC(C=C=O)C(N)=O: 3.68
O=C1CC(S)C(=O)N1 → NC(=O)C(S)C=C=O: 3.66
O=C1CC(Br)C(=O)N1 → NC(=O)C(Br)C=C=O: 3.62